Computed reactions and their energies (gas phase, no zero-point energy; reactants and products apart; closed-shell steps only)

Reactions of CO/C=C(/C)O.CSSC(=N)O

| product | reaction energy (kcal/mol) | kind |
|---|---|---|
| CO[C@@H](C(C)=O)[C@](N)(O)SSC | -18 ± 1 | addition |
| COCC(C)(O)NC(=O)SSC | -33 ± 1 | addition |

Reactions of C=CC1=[O+][BH2-]1.NC=C=C(N)F

| product | reaction energy (kcal/mol) | kind |
|---|---|---|
| N/C=C(\C/C=C1/[BH2-]O1)C(=[NH2+])F | -31 ± 1 | addition |

Reactions of COCC1=CCC=N1

| product | reaction energy (kcal/mol) | kind |
|---|---|---|
| COCC1=NCC=C1 | -2 ± 1 | [1,5] hydrogen shift |
| COCC1=NC=CC1 | 0 ± 1 | [1,5] hydrogen shift |
| C=C1CCC=N1.C=O | 10 ± 1 | loss of formaldehyde |
| C1CC2COCC2=N1 | -10 ± 1 |  |

Reactions of CC1(C)CCPC=N1

| product | reaction energy (kcal/mol) | kind |
|---|---|---|
| C=C.CC(C)=NC=P | 44 ± 1 | retro-[4+2] cycloaddition |
| CC1(C)CCP=CN1 | -5 ± 1 |  |
| [C-]#[N+]C(C)(C)CCP | 18 ± 1 |  |
| C.CC1=NC=PCC1 | 12 ± 1 | loss of methane |
| C=CC(C)(C)/N=C\P | 28 ± 1 |  |
| C=CC(C)(C)NC=P | 21 ± 1 |  |
| CC/P=C\N=C(C)C | 13 ± 1 |  |

Reactions of C/C=C1/CC(N)O1

| product | reaction energy (kcal/mol) | kind |
|---|---|---|
| C/C=C(\O)CC=N | -8 ± 1 |  |
| CCC(=O)CC=N | -16 ± 1 |  |

Reactions of C=C[C@@](Cl)(N=S)[C@H](C)P

| product | reaction energy (kcal/mol) | kind |
|---|---|---|
| C[C@H](P)C1=NSC[C@H]1Cl | -44 ± 2 |  |
| C=C/C(=N/SCl)C(C)P | -25 ± 2 | [1,3] shift of a group |
| C/C=C(/Cl)N=S.CC=P | 21 ± 2 |  |